Computed reactions, easiest found (gas phase, electronic energies; products apart; closed-shell steps only; machine-learned potential)

**O=C=C1CC=C=C(F)C1SS**
1. O=C=C1CC=CC2(F)C1S2=S; activation energy 17.1 ± 0.8 kcal/mol   energy change -29.4 ± 0.8 kcal/mol

**CCNC(=O)ONC**
1. C=N.CCNC(=O)O; activation energy 41.7 ± 0.6 kcal/mol   energy change -20.5 ± 0.6 kcal/mol
2. CC/N=C(/O)ONC; activation energy 54.7 ± 0.6 kcal/mol   energy change 23.8 ± 0.6 kcal/mol
3. CCNC(=O)OCN; activation energy 68.8 ± 0.6 kcal/mol   energy change -39.8 ± 0.6 kcal/mol
4. CCOC(=N)ONC; activation energy 84.2 ± 0.6 kcal/mol   energy change 21.6 ± 0.6 kcal/mol

**C#C[C@](C)(C(N)=S)[C@@H](N)CN**
1. C=C=C(C)C(N)=S.N=CCN; activation energy 42.5 ± 0.8 kcal/mol   energy change 14.8 ± 0.8 kcal/mol
2. C=C=C(C)C(N)CN.N=C=S; activation energy 56.0 ± 0.8 kcal/mol   energy change 15.7 ± 0.8 kcal/mol
3. C=C1N[C@@H](CN)[C@@]1(C)C(N)=S; activation energy 74.0 ± 0.8 kcal/mol   energy change -12.7 ± 0.8 kcal/mol

**CC[C@]1(O)CCC[C@@H](C)O1**
1. CCC(=O)CCCC(C)O; activation energy 44.5 ± 0.4 kcal/mol   energy change 5.9 ± 0.4 kcal/mol
2. CCCC(C)OC(=O)CC; activation energy 81.2 ± 0.4 kcal/mol   energy change -7.0 ± 0.4 kcal/mol

**C1NN=C2CC2S1**
1. C=N.N#CCC=S; activation energy 34.8 ± 0.7 kcal/mol   energy change -20.4 ± 0.5 kcal/mol
2. [C-]#[N+]NCSC=C; activation energy 37.6 ± 0.5 kcal/mol   energy change 7.2 ± 0.5 kcal/mol
3. C=S.N=NC1=CC1; activation energy 61.5 ± 0.5 kcal/mol   energy change 56.5 ± 0.5 kcal/mol
4. N=CSC1CC1=N; activation energy 71.0 ± 0.5 kcal/mol   energy change -12.5 ± 0.5 kcal/mol
5. S=CNN=C1CC1; activation energy 72.9 ± 0.5 kcal/mol   energy change -4.7 ± 0.5 kcal/mol

**CC[C@]1(C=S)CC[C@]([SiH3])(S)O1**
1. CCC(O)(C=S)CCC([SiH3])=S; activation energy 36.5 ± 0.8 kcal/mol   energy change 7.0 ± 0.8 kcal/mol
2. CC[C@]12CC[C@](S)(O1)[SiH2]SC2; activation energy 44.8 ± 0.8 kcal/mol   energy change -37.7 ± 0.8 kcal/mol
3. C=C.[SiH3]C1(S)CC/C(=C\S)O1; activation energy 47.0 ± 0.8 kcal/mol   energy change 27.3 ± 0.8 kcal/mol
4. CC[C@]1(C=S)CC[C@H](S)[SiH2]O1; activation energy 48.4 ± 0.8 kcal/mol   energy change -38.1 ± 0.8 kcal/mol
5. C/C=C1\CCC([SiH3])(S)O1.C=S; activation energy 55.7 ± 0.8 kcal/mol   energy change 28.9 ± 0.8 kcal/mol
6. CCC(O)(C=S)CCC(=[SiH2])S; activation energy 64.2 ± 0.8 kcal/mol   energy change 26.2 ± 0.8 kcal/mol
7. C/C=C(/C=S)CCC(O)([SiH3])S; activation energy 68.0 ± 0.8 kcal/mol   energy change 6.0 ± 0.8 kcal/mol
8. CCC(=C=S)CCC(O)([SiH3])S; activation energy 70.0 ± 0.8 kcal/mol   energy change 14.3 ± 0.8 kcal/mol
9. CCC1(C=S)CCC(=S)O1.[SiH4]; activation energy 74.2 ± 2.1 kcal/mol   energy change 13.7 ± 0.8 kcal/mol
10. CCC(O)(C=S)C/C=C(/[SiH3])S; activation energy 82.3 ± 0.8 kcal/mol   energy change 3.8 ± 0.8 kcal/mol

**COC/C=N/C(N)N**
1. C=CNC(N)N.C=O; activation energy 53.7 ± 0.6 kcal/mol   energy change 9.7 ± 0.6 kcal/mol
2. COC/C=N/C=N.N; activation energy 57.4 ± 0.6 kcal/mol   energy change 12.3 ± 0.6 kcal/mol
3. CO/C=C/N=C/N.N; activation energy 66.8 ± 0.6 kcal/mol   energy change 4.5 ± 0.6 kcal/mol

**NC(C(=S)Br)C1C=C1**
1. N/C=C(/Br)SC1C=C1; activation energy 26.0 ± 0.6 kcal/mol   energy change 0.1 ± 0.6 kcal/mol
2. N[C@H]1C=C[C@H]2S[C@@]12Br; activation energy 35.7 ± 0.6 kcal/mol   energy change -47.4 ± 0.6 kcal/mol
3. Br.NC(=C=S)C1C=C1; activation energy 43.7 ± 0.6 kcal/mol   energy change 25.6 ± 0.6 kcal/mol
4. N/C(=C(/S)Br)C1C=C1; activation energy 59.1 ± 0.6 kcal/mol   energy change -3.5 ± 0.6 kcal/mol